CSCC=N with 6 partners: lowest calculated barriers found (gas phase, no zero-point energy; relative to separate molecules; machine-learned potential, ±0.6 kcal/mol)

| partner | products | barrier (kcal/mol) | reaction energy (kcal/mol) |
|---|---|---|---|
| nitrone | CSCC1NCN(C)O1 | 12 | -26 |
| hydrogen cyanide | CS/C=C/NC=N | 36 | -11 |
| formic acid | CSCC(N)OC=O | 7 | -14 |
| methyl vinyl ether | COC(C)N/C=C/SC | 40 | -20 |
| hydrogen fluoride | CSCC(N)F | 30 | -17 |
| methylenetrimethylphosphorane | CSC/C=N/P(C)(C)(C)C | 14 | -9 |